Computed reactions, easiest found (gas phase, no zero-point energy; relative to separate molecules; ±0.6 kcal/mol)

reaction, reaction energy, barrier (kcal/mol)
CC(O)(O)Br.NC1=NCC1=O>>CC(O)(Br)OC(=O)C/N=C/N,-34.7,40.9
C=C=C1SCCOC1S>>C=C[C@@]12SCCO[C@@H]1S2,-12.3,34.0
C=C=C1SCCOC1S>>CC#CSCCOC=S,+5.1,39.7
C=C=C1SCCOC1S>>C=C=C(C=S)SCCO,+8.7,43.7
C=C=C1SCCOC1S>>C=C/C(=C/S)SCC=O,-14.5,52.0